[R]NC(=S)Nc1ccco1 ([1,3] hydrogen shift): calculated barriers for 5 substituents R (electronic energies, gas phase; lowest routes found; ±0.9 kcal/mol)

R = trifluoromethyl: FC(F)(F)NC(=S)Nc1ccco1 → FC(F)(F)N/C(S)=N\c1ccco1

| R | barrier (kcal/mol) | reaction energy (kcal/mol) |
|---|---|---|
| cyclobutyl | 36.0 | 11.5 |
| H | 33.5 | 9.1 |
| trifluoromethyl | 33.9 | 8.8 |
| carbamoyl | 43.5 | 15.9 |
| 4-fluorophenyl | 32.0 | 8.5 |